Isomers by computed energy, kcal/mol (gas phase, electronic energies; best shapes found; machine-learned potential, ±0.8 kcal/mol)

CN[C@@]1(C)SC(F)(F)[C@@H]1SN < CN[C@@]1(C)SC(F)(F)[C@H]1SN < C/N=C(/C)C(SN)C(F)(F)S < C=C(NC)C(SN)C(F)(F)S
0.0, 1.1, 5.3, 6.3